Calculated reaction energies (gas phase, electronic energies; products apart; closed-shell steps only; machine-learned potential)

# CC(Br)SC=S

| product | reaction energy (kJ/mol) | kind |
|---|---|---|
| C[CH-][S+](Br)C=S | 138 ± 2 | [1,2] shift of a group |
| Br.C=CSC=S | 96 ± 2 | loss of hydrogen bromide |
| C=CBr.S=CS | 115 ± 2 |  |
| C=S.CC(=S)Br | 122 ± 2 |  |
| S[C@@H]1C[C@@H](Br)S1 | 19 ± 2 |  |

# CCBC(CC)/C(C)=N/C

| product | reaction energy (kJ/mol) | kind |
|---|---|---|
| BCC.C/C=C/C(C)=N/C | 122 ± 3 |  |
| C/C=C/BCC.C/C=N/C | 79 ± 3 |  |
| C.CCBC(=C=NC)CC | 59 ± 3 | loss of methane |

# CCCC(C)(N=S)OC

| product | reaction energy (kJ/mol) | kind |
|---|---|---|
| C=O.CCC/C(C)=N/S | -30 ± 9 | loss of formaldehyde |
| C=CC.CO/C(C)=N/S | -12 ± 9 | loss of propene |
| C=C(CCC)OC.N=S | 95 ± 9 |  |
| C=C(CCC)N=S.CO | 70 ± 9 | loss of methanol |

# C=C(C)OC(=O)COC

| product | reaction energy (kJ/mol) | kind |
|---|---|---|
| C#CC.COCC(=O)O | 112 ± 2 |  |
| C=C=C.COCC(=O)O | 118 ± 2 |  |
| C=C(C)OC(=C)O.C=O | 128 ± 2 | loss of formaldehyde |
| C=C(C)O/C(O)=C\OC | 106 ± 2 | [1,3] hydrogen shift |
| C=C1CC(O)(COC)O1 | 71 ± 2 |  |
| C=C1COC(COC)O1 | 67 ± 2 |  |